Addition: 25 computed examples (gas phase, no zero-point energy; relative to separate molecules; closed-shell steps only)

(barrier, reaction energy; kcal/mol)
- BC.c1ccoc1 → CBC1CC=CO1: 7.3 ± 0.5, -14.2 ± 0.5
- C#[N+][O-].CN(C)c1ccco1 → C[N+](C)=C1OC=CC1/C=N\[O-]: 14.1 ± 0.8, +0.6 ± 0.8
- Br.Cc1ccco1 → CC1(Br)C=CCO1: 17.3 ± 0.5, -3.2 ± 0.5
- C/C=C/C(F)=S.C/C=C/SCF → C=C[C@@H](SCF)[C@@H](C)CC(F)=S: 27.4 ± 0.9, -18.1 ± 0.8
- O=C=C1SC1Br.O=NSCO → O=NSCO/C(O)=C1\SC1Br: 29.0 ± 0.8, -17.9 ± 0.8
- C=[N+](C)[O-].COCC=O → CO/C=C/OCN(C)O: 30.6 ± 0.6, -6.3 ± 0.7
- COO.O=CCC(=O)O → COOC(O)CC(=O)O: 33.0 ± 0.4, -18.1 ± 0.4
- C=CO.COC(=O)c1ccco1 → COC(=O)C1(CC=O)CC=CO1: 35.8 ± 0.5, -11.8 ± 0.5
- Cc1ccc(C=O)cc1.[SiH4] → Cc1ccc(CO[SiH3])cc1: 36.7 ± 0.7, -36.9 ± 0.7
- C=Cc1ccco1.C=P → C=CC1(P=C)C=CCO1: 37.1 ± 0.6, -0.2 ± 0.6
- Clc1ccco1.O=CO → O=COC1C=C(Cl)OC1: 37.1 ± 0.6, 0.0 ± 0.6
- S.[SiH3]c1ccco1 → [SiH3][C@@H]1OC=C[C@H]1S: 45.4 ± 0.5, +3.5 ± 0.5
- C=CC(=C)C.O=CCF → C=CC(C)CO/C=C/F: 47.0 ± 0.7, -0.8 ± 0.7
- [SiH4].c1ccc(Cc2ccco2)cc1 → [SiH3][C@H]1C=C[C@H](Cc2ccco2)C=C1: 48.9 ± 0.9, +5.2 ± 0.9
- P.[SiH3]c1ccco1 → [SiH3]C1(P)CC=CO1: 51.8 ± 0.5, -1.0 ± 0.5
- CC(C)(C)c1ccco1.P → CC(C)(C)C1(P)CC=CO1: 52.8 ± 0.7, -3.4 ± 0.7
- FC(F)(F)c1ccco1.c1cc[nH]c1 → FC(F)(F)[C@@H]1OC=C[C@H]1[C@H]1C=CN=C1: 53.4 ± 1.0, +7.6 ± 1.0
- COC(=O)c1ccco1.c1cc[nH]c1 → COC(=O)C1(c2ccc[nH]2)C=CCO1: 53.5 ± 1.0, -3.4 ± 1.0
- Brc1ccco1.c1cc[nH]c1 → BrC1=CC[C@@H]([C@@H]2C=CN=C2)O1: 55.3 ± 0.8, +7.2 ± 0.8
- Cc1cnncn1.N#COC1CO1 → CC1=N[C@@H]([C@@H]2O[C@@H]2OC#N)N=NC1: 56.1 ± 0.9, 0.0 ± 0.9
- F.c1ccc(Oc2ccco2)cc1 → FC1(Oc2ccco2)C=CC=CC1: 56.2 ± 1.0, +14.7 ± 0.9
- Nc1ccccc1.O=CCC(=O)O → N[C@@H]1C=CC=C[C@H]1OC(=O)CC=O: 66.3 ± 0.9, +24.3 ± 0.9
- Nc1ccccc1.O=CC(F)F → NC1=CC(C(F)(F)C=O)C=CC1: 69.4 ± 0.9, +5.0 ± 0.8
- CS.O=COC(F)(F)F → OC(CS)OC(F)(F)F: 78.4 ± 0.6, -12.0 ± 0.6
- O=Cc1ccco1.c1c[nH]cn1 → O=CC1=CC[C@@H]([C@H]2N=C=CN2)O1: 102.0 ± 0.9, +70.1 ± 0.8